Calculated reaction path (gas phase, electronic energies; from a machine-learned potential, ±0.5 kcal/mol)

C[SiH2][C@H](F)[C@H]([SiH3])Br → C[SiH2]C(F)C[SiH2]Br

17
reactant, positions in Å
C 0.378 1.906 -1.973
Si -0.032 0.099 -1.856
C -0.668 -0.385 -0.121
F -1.379 0.709 0.412
C 0.336 -0.867 0.896
Si -0.325 -0.973 2.663
Br 1.940 0.272 0.977
H -0.483 2.503 -1.676
H 0.634 2.161 -3.001
H 1.215 2.166 -1.330
H -1.120 -0.234 -2.800
H 1.120 -0.777 -2.150
H -1.400 -1.195 -0.228
H 0.715 -1.836 0.571
H 0.664 -1.710 3.468
H -0.533 0.371 3.218
H -1.597 -1.725 2.629

17
transition state, 44 kcal/mol above the reactant
C 0.329 1.814 -1.699
Si -0.068 0.016 -1.815
C -1.029 -0.543 -0.192
F -1.715 0.557 0.296
C -0.119 -1.108 0.751
Si 0.247 -0.573 2.447
Br 2.185 0.444 1.156
H -0.577 2.385 -1.502
H 0.747 2.146 -2.650
H 1.051 2.003 -0.908
H -1.048 -0.254 -2.886
H 1.084 -0.885 -1.977
H -1.756 -1.278 -0.549
H 0.306 -2.061 0.441
H 1.156 -1.361 3.281
H -0.285 0.691 2.954
H -1.042 -1.510 2.550

17
product, -35 kcal/mol relative to the reactant
C 0.170 1.889 -1.487
Si -0.118 0.061 -1.650
C -1.102 -0.616 -0.153
F -1.791 0.465 0.443
C -0.349 -1.363 0.937
Si 0.719 -0.385 2.115
Br 2.534 0.384 1.095
H -0.784 2.408 -1.401
H 0.691 2.268 -2.366
H 0.768 2.121 -0.608
H -0.937 -0.215 -2.850
H 1.136 -0.711 -1.770
H -1.886 -1.272 -0.542
H 0.271 -2.140 0.482
H 1.189 -1.294 3.172
H 0.025 0.767 2.701
H -1.072 -1.881 1.579

Changing bonds at start, saddle and product (Å; atoms numbered as listed): C5–Br7 1.97, 2.81, 3.38; Si6–H17 1.48, 1.60, 2.39; C5–H17 2.73, 2.06, 1.10; Si6–Br7 3.09, 2.54, 2.22